Isomers, calculated energies in kJ/mol (gas phase, electronic energies; best shapes found; machine-learned potential, ±3 kJ/mol)

| isomer | energy |
|---|---|
| CCC1=NC(C)(C)NO1 | 0 |
| C/C=C1\NC(C)(C)NO1 | 66 |
| CC=C=NC(C)(C)[NH2+][O-] | 224 |